Easiest reactions found, calculated (electronic energies, gas phase; products apart; closed-shell steps only; ±0.6 kcal/mol)

product, barrier, reaction energy (kcal/mol)

From C[C@@H](CF)CS[C@@H](C)N
C=C(C)CSC(C)N.F	60	+11
C[C@@H](CF)C[NH2+][C@H](C)[S-]	71	+20
C=C(C)CF.CC(N)S	71	+21
C=CSCC(C)CF.N	73	+17